Isomers, calculated energies in kcal/mol (electronic energies, gas phase; best shapes found; ±0.5 kcal/mol)

COC(=O)COc1ccccc1  0.0
O=C(CO)COc1ccccc1  7.8
O/C=C(/O)COc1ccccc1  19.8
O/C=C1\COC2(C=CC=CC2)O1  40.7
C=C(CO)OC1C=CC=CC1=O  40.9

---

O=C(CC1CC1)C(O)C(F)F  0.0
O/C(CC1CC1)=C(/O)C(F)F  12.4
O[C@]1(CC2CC2)O[C@@H]1C(F)F  19.5